Loss of ketene: 12 computed examples (gas phase, no zero-point energy; closed-shell steps only; machine-learned potential, ±0.5 kcal/mol)

barrier in kcal/mol
- CC(=O)NSCC(=O)CN → C=C=O.NCC(=O)CSN: 76.6
- CS[C@](F)(C(C)=O)[C@@H](C)N → C=C=O.CS[C@@H](F)[C@@H](C)N: 95.7
- CC(=O)OCOC(=O)/C=C/CCO → C=C=O.O=C(/C=C/CCO)OCO: 75.8
- COC(=O)/C=C/NC(C)=O → C=C=O.COC(=O)/C=C/N: 80.9
- C=C(C)C(C(C)=O)C(C)C → C=C=O.CC(C)=CC(C)C: 64.8
- C=C[C@]1(C(=C)O)C[C@@H](C)C1=O → C=C=O.C=CC(=C=O)CCC: 70.6
- CC(=O)O/C=C\C(=O)OCS → C=C=O.O=CCC(=O)OCS: 63.9
- C=C[C@]1(C(=C)O)C[C@@H](C)C1=O → C/C=C1/CC(C)C1=O.C=C=O: 46.3
- CCCC#COC(C)=O → C=C=O.CCCC=C=O: 46.8
- CC(O)(C=C=O)N=O → C=C=O.CC(=O)N=O: 61.6
- C=C1O[C@H]1[C@@]1(NC)CC1=C → C=C1C=C(NC)C1.C=C=O: 27.5
- O=C(O)C[SiH2]Cl → C=C=O.O[SiH2]Cl: 37.5